Lowest calculated barriers found (electronic energies, gas phase; relative to separate molecules; from a machine-learned potential, ±0.7 kcal/mol)

Reactant: CC(=O)O.COC(=O)C1=CC(=O)OC1=O
Product: COC(=O)[C@H]1C(=O)OC(=O)[C@@H]1OC(C)=O
Barrier: 26 kcal/mol
Reaction energy: -12 kcal/mol

Reactant: CC(=O)O.COC(=O)C1=CC(=O)OC1=O
Product: C=C(O)OC1(O)OC(=O)C=C1C(=O)OC
Barrier: 42 kcal/mol
Reaction energy: 22 kcal/mol

Reactant: CC(=O)O.COC(=O)C1=CC(=O)OC1=O
Product: C=C(O)OC1(C(=O)OC)CC(=O)OC1=O
Barrier: 48 kcal/mol
Reaction energy: 18 kcal/mol

* * *

Reactant: N.O=CC1=CC(=O)OC1=O
Product: NC1C(=O)OC(=O)/C1=C/O
Barrier: 7 kcal/mol
Reaction energy: -18 kcal/mol

Reactant: N.O=CC1=CC(=O)OC1=O
Product: [NH3+]C1C(=O)OC(=O)/C1=C\[O-]
Barrier: 15 kcal/mol
Reaction energy: 14 kcal/mol

Reactant: N.O=CC1=CC(=O)OC1=O
Product: NC(O)C1=CC(=O)OC1=O
Barrier: 26 kcal/mol
Reaction energy: -15 kcal/mol

Reactant: N.O=CC1=CC(=O)OC1=O
Product: NC(=O)/C=C(/C=O)C(=O)O
Barrier: 29 kcal/mol
Reaction energy: -14 kcal/mol

Reactant: N.O=CC1=CC(=O)OC1=O
Product: NC1(O)OC(=O)C=C1C=O
Barrier: 31 kcal/mol
Reaction energy: -7 kcal/mol

Reactant: N.O=CC1=CC(=O)OC1=O
Product: NC1(O)C=C(C=O)C(=O)O1
Barrier: 37 kcal/mol
Reaction energy: -5 kcal/mol

* * *

Reactant: N.O=C1C=C(c2ccc(Cl)cc2)C(=O)O1
Product: NC1(O)OC(=O)C=C1c1ccc(Cl)cc1
Barrier: 34 kcal/mol
Reaction energy: -4 kcal/mol

Reactant: N.O=C1C=C(c2ccc(Cl)cc2)C(=O)O1
Product: NC1CC(Cl)=CC=C1C1=CC(=O)OC1=O
Barrier: 62 kcal/mol
Reaction energy: 14 kcal/mol

Reactant: N.O=C1C=C(c2ccc(Cl)cc2)C(=O)O1
Product: NC1C(=O)OC(=O)/C1=C1/C=CC(Cl)=CC1
Barrier: 64 kcal/mol
Reaction energy: 15 kcal/mol

Reactant: N.O=C1C=C(c2ccc(Cl)cc2)C(=O)O1
Product: NC(=O)OC(=O)/C=C/c1ccc(Cl)cc1
Barrier: 68 kcal/mol
Reaction energy: -7 kcal/mol